Substituent effects on [R]CC[N+](C)(C)[O-], calculated (gas phase, electronic energies; products apart; lowest routes found; from a machine-learned potential, ±0.6 kcal/mol)

R = dimethylphosphino: CP(C)CC[N+](C)(C)[O-] → C=CP(C)C.CN(C)O

R,barrier relative to R = H / kcal/mol,reaction energy / kcal/mol
carboxy,-14,+7
4-pyridyl,-6,+5
trifluoromethyl,-6,+10
methylthio,-4,+5
mercapto,-4,+7
difluoromethyl,-3,+10
cyanomethyl,-2,+8
4-chlorophenyl,-2,+5
chloromethyl,-2,+9
isopropenyl,-2,+3
dimethylphosphino,-2,+8
phenyl,-1,+5
aminomethyl,-1,+7
H,0,+9
oxiranyl,0,+7
isopropyl,0,+7
dihydroxyboryl,0,+13
ethyl,0,+7
allyl,0,+7
cyclobutyl,+1,+7
carboxymethyl,+1,+9
methyl,+1,+6
methoxymethyl,+1,+9
amino,+1,+3
hydroxymethyl,+1,+11
tert-butyl,+2,+6
propargyl,+2,+8
2-oxopropyl,+2,+9
methoxy,+3,+3
acetoxy,+3,+7
fluoro,+3,+7
2-hydroxyethyl,+3,+12
hydroxy,+7,+8
(R = H: 29 kcal/mol)